Reactions found by calculation (gas phase, electronic energies; reactants and products apart; closed-shell steps only)

reactant: S[N:1]1[CH2:2]OCC[O:3]1
product: S/[N:1]=[CH:2]/OCC[OH:3]
bonds: broken N1–O3, C2–H4; formed O3–H4
barrier: 43.3 ± 2.1 kcal/mol
reaction energy: -34.3 ± 0.5 kcal/mol

reactant: S[N:1]1COC[CH2:2][O:3]1
product: S[NH:1]COC[CH:2]=[O:3]
bonds: broken N1–O3, C2–H4; formed N1–H4
barrier: 44.9 ± 2.1 kcal/mol
reaction energy: -28.2 ± 0.5 kcal/mol

reactant: C1C[O:3][N:2]([SH:1])CO1
product: C(C[OH:3])OC[N:2]=[S:1]
bonds: broken S1–H4, N2–O3; formed O3–H4
barrier: 45.3 ± 0.5 kcal/mol
reaction energy: -9.0 ± 2.1 kcal/mol

reactant: C1CO[CH2:3][N:2]([SH:1])O1
product: C1CO[CH:3]=[N:2]O1.[SH2:1]
bonds: broken S1–N2, C3–H4; formed S1–H4
barrier: 59.8 ± 2.1 kcal/mol
reaction energy: -3.4 ± 0.5 kcal/mol

reactant: C1C[O:4][CH2:3][N:2]([SH:1])O1
product: C(C[O:4][SH:1])O[N:2]=[CH2:3]
bonds: broken S1–N2, C3–O4; formed S1–O4
barrier: 71.3 ± 2.1 kcal/mol
reaction energy: 11.2 ± 0.5 kcal/mol

reactant: S[N:1]1C[O:2][CH2:3][CH2:4][O:5]1
product: [CH3:3][CH:4]=[O:5].[SH+]=[N:1]C[O-:2]
bonds: broken N1–O5, O2–C3, C4–H6; formed C3–H6
barrier: 97.6 ± 0.5 kcal/mol
reaction energy: 44.6 ± 0.5 kcal/mol

reactant: C/C=C\[CH:1]=[S:2].C=[C:3]=C/N=[CH:4]\O
product: C=[C:3]1C=N[C@H:4](O)[S:2][C@H:1]1/C=C\C
bonds: formed C1–C3, S2–C4
barrier: 14.3 ± 0.8 kcal/mol
reaction energy: -43.6 ± 0.8 kcal/mol

reactant: C/[CH:1]=[CH:2]\C=S.C=[C:3]=C/N=[CH:4]\O
product: C=[C:3]1C=N[C@@H:4](O)[C@@H:2](C=S)[C@H:1]1C
bonds: formed C1–C3, C2–C4
barrier: 19.7 ± 0.8 kcal/mol
reaction energy: -49.3 ± 0.8 kcal/mol

reactant: C/C=C\[CH:1]=[S:2].C=[C:3]=C/N=C\[OH:4]
product: C=[C:3](/C=N\C=[O:4])[CH:1](/C=C\C)[SH:2]
bonds: broken O4–H5; formed C1–C3, S2–H5
barrier: 21.0 ± 0.8 kcal/mol
reaction energy: -38.1 ± 0.8 kcal/mol

reactant: C/[CH:1]=[CH:2]\C=S.C=[C:3]=C/N=[CH:4]\O
product: C=[C:3]1C=N[C@H:4](O)[C@H:1](C)[C@@H:2]1C=S
bonds: formed C1–C4, C2–C3
barrier: 21.2 ± 0.8 kcal/mol
reaction energy: -49.4 ± 0.8 kcal/mol

reactant: CN1C[BH2-][OH+][C:1]1(C)[P:2](C)[NH2:3]
product: CN1C[BH2-][OH+][CH:1]1C.C[P:2]=[NH:3]
bonds: broken C1–P2, N3–H4; formed C1–H4
barrier: 94.2 ± 0.7 kcal/mol
reaction energy: 28.6 ± 0.7 kcal/mol

reactant: CC[Si]1(OC)C[NH:1][CH2:2][O:3]1
product: CC[Si](C[N:1]=[CH2:2])(OC)[OH:3]
bonds: broken N1–H4, C2–O3; formed O3–H4
barrier: 40.6 ± 0.6 kcal/mol
reaction energy: 1.2 ± 0.6 kcal/mol

reactant: CC[Si:1]1([O:2][CH3:3])CNCO1
product: CC[SiH:1]1CNCO1.[O:2]=[CH2:3]
bonds: broken Si1–O2, C3–H4; formed Si1–H4
barrier: 73.7 ± 0.6 kcal/mol
reaction energy: 53.9 ± 0.6 kcal/mol

reactant: CC[Si:1]1(OC)CN[CH2:2][O:3]1
product: CC[SiH:1](CN[CH:2]=[O:3])OC
bonds: broken Si1–O3, C2–H4; formed Si1–H4
barrier: 77.2 ± 0.7 kcal/mol
reaction energy: 20.3 ± 0.6 kcal/mol

reactant: C[CH2:1][Si]1([O:2][CH3:3])CNCO1
product: C[CH:1]([Si]1([OH:2])CNCO1)[CH3:3]
bonds: broken C1–H4, O2–C3; formed C1–C3, O2–H4
barrier: 98.3 ± 0.7 kcal/mol
reaction energy: -11.9 ± 0.6 kcal/mol

reactant: CCN/[N:1]=C/[OH:2]
product: CCN[NH:1]C=[O:2]
bonds: broken O2–H3; formed N1–H3
barrier: 35.3 ± 0.4 kcal/mol
reaction energy: -11.4 ± 0.4 kcal/mol

reactant: CC[NH:1]/N=[CH:2]/O
product: CC[NH2+:1]/N=[C-:2]/O
bonds: broken C2–H3; formed N1–H3
barrier: 51.5 ± 0.4 kcal/mol
reaction energy: 42.9 ± 0.4 kcal/mol

reactant: O/[CH:4]=N/[NH:3][CH2:2][CH3:1]
product: O[CH2:4]N=[NH:3].[CH2:1]=[CH2:2]
bonds: broken C1–H5, C2–N3; formed C4–H5
barrier: 62.3 ± 0.4 kcal/mol
reaction energy: 30.6 ± 0.4 kcal/mol

reactant: C[CH2:1][NH:2]/[N:3]=C/O
product: C[CH:1]=[NH:2].OC=[NH:3]
bonds: broken C1–H4, N2–N3; formed N3–H4
barrier: 73.6 ± 0.4 kcal/mol
reaction energy: -8.7 ± 0.4 kcal/mol

reactant: Cl[C@:1]12N=N[C@H:4](S1)[S:3][CH2:2]2
product: Cl[c:1]1nn[cH:4]s1.[CH2:2]=[S:3]
bonds: broken C1–C2, S3–C4
barrier: 32.2 ± 0.6 kcal/mol
reaction energy: 14.9 ± 0.6 kcal/mol

reactant: Cl[C@:1]12C[S:2][C@H:3]([N:4]=N1)[S:5]2
product: Cl[C:1]1=N[N:4]([CH:3]=[S:5])[S:2]C1
bonds: broken C1–S5, S2–C3; formed S2–N4
barrier: 41.5 ± 0.7 kcal/mol
reaction energy: 1.9 ± 0.6 kcal/mol

reactant: Cl[C@]12C[S:1][C@H:2](N=N1)S2
product: ClC1(C[S-:1])N=N[CH:2]=[S+]1
bonds: broken S1–C2
barrier: 43.4 ± 2.1 kcal/mol
reaction energy: 41.8 ± 2.1 kcal/mol

reactant: Cl[C@@]12S[C@@H](N=[N:2]1)S[CH2:1]2
product: Cl[C@@]12S[C@@H]([N-][NH:2]1)[S+]=[CH:1]2
bonds: broken C1–H3; formed N2–H3
barrier: 50.6 ± 0.6 kcal/mol
reaction energy: 32.5 ± 0.8 kcal/mol